Calculated reactions, lowest barriers found (gas phase, electronic energies; relative to separate molecules; products apart, ions in contact; closed-shell steps only)

{"reactant": "C/N=C(\\C)C(C)(C)C(C)O", "reactions_kj_mol": [{"product": "C=CC(C)(C)/C(C)=N/C.O", "barrier": 302, "reaction_energy": 73, "error": 3, "type": "loss of water"}, {"product": "C.C/N=C(\\C)C(C)(C)C=O", "barrier": 382, "reaction_energy": 55, "error": 3, "type": "loss of methane"}, {"product": "C/N=C(\\C)C(C)C.CC=O", "barrier": 394, "reaction_energy": 70, "error": 3, "type": "loss of acetaldehyde"}, {"product": "C/N=C(\\C)C(C)(O)C(C)C", "barrier": 417, "reaction_energy": -11, "error": 3}]}

* * *

{"reactant": "COC([O-])(/C=C/O)OO", "reactions_kj_mol": [{"product": "CO.O=C(/C=C/O)O[O-]", "barrier": 37, "reaction_energy": -46, "error": 2, "type": "loss of methanol"}, {"product": "CO/C([O-])=C\\C=O.OO", "barrier": 70, "reaction_energy": -118, "error": 2}, {"product": "C=CO.COC(=O)O[O-]", "barrier": 154, "reaction_energy": 31, "error": 2}, {"product": "COOC([O-])(O)/C=C/O", "barrier": 231, "reaction_energy": 20, "error": 2}]}

* * *

{"reactant": "CC(=O)C1(Cl)OCO1", "reactions_kj_mol": [{"product": "C=O.CC(=O)C(=O)Cl", "barrier": 156, "reaction_energy": -21, "error": 2, "type": "retro-[2+2] cycloaddition"}, {"product": "CC(=O)C(=O)OCCl", "barrier": 264, "reaction_energy": -119, "error": 2}, {"product": "C=C(O)C1(Cl)OCO1", "barrier": 301, "reaction_energy": 45, "error": 2, "type": "[1,3] hydrogen shift"}]}

* * *

{"reactant": "CC(CCO)=C(O)O", "reactions_kj_mol": [{"product": "CC(=C=O)CCO.O", "barrier": 206, "reaction_energy": 73, "error": 1, "type": "loss of water"}]}

* * *

{"reactant": "CC1CPC(=O)C(=O)C1", "reactions_kj_mol": [{"product": "CC1CP=C(O)C(=O)C1", "barrier": 202, "reaction_energy": -9, "error": 3, "type": "[1,3] hydrogen shift"}, {"product": "CC1CC(=O)P(C=O)C1", "barrier": 252, "reaction_energy": -23, "error": 9}, {"product": "CC(C=P)CC(O)=C=O", "barrier": 254, "reaction_energy": 168, "error": 3}, {"product": "CC1C=C(O)C(=O)PC1", "barrier": 285, "reaction_energy": -18, "error": 3, "type": "[1,3] hydrogen shift"}, {"product": "C=PC(=O)C(=O)CCC", "barrier": 371, "reaction_energy": 70, "error": 3}]}

* * *

{"reactant": "C=C(F)c1ccno1.NC(O)=C=CO", "reactions_kj_mol": [{"product": "[NH2+]=C(O)/C(=C\\O)C/C(F)=C1\\C=C[N-]O1", "barrier": 67, "reaction_energy": 13, "error": 9, "type": "addition"}, {"product": "N[C@]1(O)/C(=C\\O)CC(F)=C2ON=C[C@@H]21", "barrier": 72, "reaction_energy": -146, "error": 4, "type": "[4+2] cycloaddition"}, {"product": "C[C@](F)(c1ccno1)[C@@](N)(O)C#CO", "barrier": 177, "reaction_energy": -49, "error": 4, "type": "addition"}, {"product": "OC=C=C(O)NCC(F)c1ccno1", "barrier": 247, "reaction_energy": -65, "error": 4, "type": "addition"}]}